Loss of ammonia: 12 computed examples (gas phase, electronic energies; products apart; closed-shell steps only)

barrier, reaction energy in kcal/mol
- C/C(CBr)=C(\N)NN → C/C(=C/Br)C(=N)N.N: 51.9 ± 2.1, -12.2 ± 0.6
- NCC(N)NCO → N.NC/C=N/CO: 55.4 ± 0.5, 13.4 ± 0.5
- C[SiH](Br)CC(C)(C)N → CC(C)=C[SiH](C)Br.N: 59.2 ± 0.6, 15.6 ± 0.6
- NCCC(O)F → C=CC(O)F.N: 63.5 ± 0.4, 18.4 ± 0.4
- CC1(N)CC[SiH2]C1 → CC1=C[SiH2]CC1.N: 63.8 ± 0.5, 12.0 ± 0.5
- C[C@H](N)C(=O)[C@H]1CC=NCS1 → C=CC(=O)C1CC=NCS1.N: 67.6 ± 0.8, 16.8 ± 0.8
- COP(C=O)C(C)N → C=CP(C=O)OC.N: 67.8 ± 0.6, 16.6 ± 0.6
- C/C=C(\CBr)C(C)CN → C=C(C)/C(=C/C)CBr.N: 68.7 ± 0.6, 9.7 ± 0.6
- CC[C@](N)(CS)[C@@H](C)CCl → CC/C(CS)=C(\C)CCl.N: 72.5 ± 0.7, 11.4 ± 0.7
- CC(N)(N)CC(=O)C=O → C=C(N)CC(=O)C=O.N: 73.7 ± 0.6, 16.6 ± 0.6
- C[SiH](Br)CC(C)(C)N → C=C(C)C[SiH](C)Br.N: 74.3 ± 0.6, 16.5 ± 0.6
- CC[SiH2]C(C)(N)CC(=N)F → C=C(CC(=N)F)[SiH2]CC.N: 74.3 ± 0.7, 13.6 ± 0.7